Easiest reactions found, calculated (electronic energies, gas phase; products apart; closed-shell steps only)

From C/C(N)=N/C1(C)CCOC1
- C=C(N)NC1(C)CCOC1: ΔE = +9 ± 1 kcal/mol; barrier 63 ± 1 kcal/mol  ([1,3] hydrogen shift)
- C.CC(=N)/N=C1/CCOC1: ΔE = +18 ± 1 kcal/mol; barrier 64 ± 1 kcal/mol  (loss of methane)
- C=CC(C)(CO)/N=C(/C)N: ΔE = +5 ± 1 kcal/mol; barrier 85 ± 1 kcal/mol
- C.CC1(N=C=N)CCOC1: ΔE = +18 ± 1 kcal/mol; barrier 99 ± 1 kcal/mol  (loss of methane)
From CCC1C(=O)C(O)=C1C
- CC/C=C(\C)C(O)=C=O: ΔE = +16 ± 1 kcal/mol; barrier 36 ± 1 kcal/mol  (ring opening)
- CC[C@H]1[C@]2(C)C(=O)[C@]12O: ΔE = +27 ± 1 kcal/mol; barrier 41 ± 1 kcal/mol
- CC[C@@H]1C(=O)C(=O)[C@H]1C: ΔE = -1 ± 1 kcal/mol; barrier 74 ± 1 kcal/mol
- CC[C@@H]1C(=O)C(=O)[C@@H]1C: ΔE = 0 ± 1 kcal/mol; barrier 75 ± 1 kcal/mol
- CCC(C=O)C(C)=C=O: ΔE = +2 ± 1 kcal/mol; barrier 80 ± 1 kcal/mol
- CCC1=C(O)C(O)=C1C: ΔE = +53 ± 1 kcal/mol; barrier 98 ± 1 kcal/mol  ([1,3] hydrogen shift)
- C=C(CCC)C(O)=C=O: ΔE = +16 ± 1 kcal/mol; barrier 109 ± 2 kcal/mol
From C=C=C1OCCC1OCS
- C=C[C@@]12OCC[C@@H]1OCS2: ΔE = -31 ± 1 kcal/mol; barrier 38 ± 2 kcal/mol
- C=C=C1OCCC1O.C=S: ΔE = +21 ± 1 kcal/mol; barrier 42 ± 1 kcal/mol
- C=CC1=CCCO1.O=CS: ΔE = -17 ± 1 kcal/mol; barrier 43 ± 1 kcal/mol
From CC1NCC(S)=C1S
- CC1NCC(=S)C1=S.[H][H]: ΔE = +34 ± 1 kcal/mol; barrier 47 ± 1 kcal/mol  (loss of hydrogen)
- C=C/C(S)=C(/S)CN: ΔE = +13 ± 1 kcal/mol; barrier 68 ± 1 kcal/mol
- C[C@@H]1N[C@@H](S)C=C1S: ΔE = +1 ± 1 kcal/mol; barrier 69 ± 1 kcal/mol
From C=C(NNC)C(C)CS
- CN/N=C(/C)C(C)CS: ΔE = -10 ± 1 kcal/mol; barrier 57 ± 1 kcal/mol  ([1,3] hydrogen shift)
- CNN[C@@H]1CSC[C@@H]1C: ΔE = -14 ± 1 kcal/mol; barrier 62 ± 2 kcal/mol
- C=C(CC)NNC.C=S: ΔE = +27 ± 1 kcal/mol; barrier 80 ± 1 kcal/mol
- C=C=NNC.CCCS: ΔE = +27 ± 1 kcal/mol; barrier 103 ± 2 kcal/mol
From C=C(OC)OCC=O
- C=COCC(=O)OC: ΔE = -19 ± 1 kcal/mol; barrier 37 ± 1 kcal/mol  ([3,3] sigmatropic shift)
- COC1(C)OC=CO1: ΔE = -15 ± 1 kcal/mol; barrier 40 ± 1 kcal/mol
- C=C=O.COC(C)=O: ΔE = -19 ± 1 kcal/mol; barrier 57 ± 1 kcal/mol  (loss of ketene)
- C=C(OC)O/C=C/O: ΔE = +10 ± 1 kcal/mol; barrier 71 ± 1 kcal/mol  ([1,3] hydrogen shift)